Loss of ketene, calculated (electronic energies, gas phase; products apart, ions in contact; closed-shell steps only)

barrier, reaction energy in kJ/mol
C=C(O)SC=O>>C=C=O.OC=S  89 ± 2  69 ± 2
C=C1CP1C(C)=O>>C=C=O.CC1=PC1  244 ± 2  110 ± 2
CC(=O)OCSC(C)F>>C=C=O.CC(F)SCO  331 ± 3  156 ± 3
CC(=O)[NH2+]C1CO1>>C=C=O.COC=[NH2+]  212 ± 2  -54 ± 2
CC(=O)N1OOC1=O>>C=C=O.OC1=NOO1  218 ± 2  191 ± 2
CC(=O)N1C=CCC1Br>>BrC1CCC=N1.C=C=O  346 ± 3  153 ± 3
CC(=O)CN=S>>C=C=O.C=NS  179 ± 9  53 ± 9
CC(=O)C1CNC=N1>>C1=NCNC1.C=C=O  350 ± 3  159 ± 2
COCC(C)(C)COC(C)=O>>C=C=O.COCC(C)(C)CO  324 ± 2  175 ± 2